Isomers by computed energy, kcal/mol (electronic energies, gas phase; best shapes found; from a machine-learned potential)

CCCOC1=NSCO1 < CCCOC1(N=S)CO1 < CCCOC(C[O-])=[N+]=S
0.0, 51.8 ± 2.1, 67.3 ± 2.1

CON1CCCC(C)S1 < C=CCC(C)S(=N)OC < C=CCC(C)SNOC < C=CCC(C)S[NH+](C)[O-]
0.0, 3.4 ± 0.6, 16.3 ± 0.6, 27.9 ± 0.6

C[C@]12CCCC[C@@]1(F)S2 < CC1=C(F)CCC(S)C1 < CC1=CCCCC1(F)S < CCC/C=C(/C)C(F)=S < C/C=C/CCCC(F)=S
0.0, 0.1 ± 0.6, 0.6 ± 0.6, 15.7 ± 0.6, 17.7 ± 0.6

C[C@H]1O[C@@H]2C[C@@]1(C)C[C@H]2S < C[C@H]1OCC[C@@]1(C)CC=S < C=C[C@@](C)(CC=S)[C@@H](C)O
0.0, 15.6 ± 0.7, 26.5 ± 0.7

N#CC(O)CC(=O)O < N#CC(O)COC=O < N#C[C@H](O)[C@@H](O)C=O < N#C[C@H](O)[C@H]1O[C@@H]1O
0.0, 17.2 ± 0.6, 26.2 ± 0.6, 45.3 ± 0.6

C[C@H]1CN(C)C[C@@H]1N < C=NC[C@H](C)[C@H](C)N < CC(N)C1CN(C)C1
0.0, 7.9 ± 0.6, 19.4 ± 0.6